Calculated reactions, lowest barriers found (gas phase, electronic energies; reactants and products apart; closed-shell steps only; machine-learned potential)

Start: COC(O)=C=NO
  COC(O)(O)C#N   barrier 83 ± 2 kJ/mol   ΔE -284 ± 2 kJ/mol  ([1,3] shift of a group)
  COC(=O)/C=N/O   barrier 110 ± 2 kJ/mol   ΔE -190 ± 2 kJ/mol  ([1,3] hydrogen shift)
  CO/C(O)=C\N=O   barrier 157 ± 2 kJ/mol   ΔE -65 ± 2 kJ/mol  ([1,3] hydrogen shift)
Start: C=C1COC[C@@H](C)[C@H]1O
  C=CCOC/C(C)=C/O   barrier 249 ± 2 kJ/mol   ΔE +89 ± 2 kJ/mol
  C=C(C)[C@H](O)[C@H](C)C=O   barrier 255 ± 2 kJ/mol   ΔE -1 ± 2 kJ/mol
  C=C(C)C(O)C(=C)CO   barrier 343 ± 2 kJ/mol   ΔE +47 ± 2 kJ/mol
  C=C(C=O)COCCC   barrier 381 ± 2 kJ/mol   ΔE +33 ± 2 kJ/mol
Start: C=C(CSC)OC=S
  C=C(CSC)SC=O   barrier 174 ± 2 kJ/mol   ΔE -48 ± 2 kJ/mol  ([1,3] shift of a group)
  C=C1CSC(SC)O1   barrier 186 ± 2 kJ/mol   ΔE -38 ± 2 kJ/mol
  C=C(C)OC=S.C=S   barrier 187 ± 2 kJ/mol   ΔE +103 ± 2 kJ/mol
  CSCC(=O)CC=S   barrier 197 ± 2 kJ/mol   ΔE -46 ± 2 kJ/mol  ([1,3] shift of a group)
  C#CCSC.O=CS   barrier 233 ± 2 kJ/mol   ΔE +112 ± 2 kJ/mol
  C=C=CSC.O=CS   barrier 234 ± 2 kJ/mol   ΔE +99 ± 2 kJ/mol
Start: NC#CC=O.O=C=C(Cl)C=O
  N[C]/C(=C/OC=O)C(Cl)=C=O   barrier 133 ± 3 kJ/mol   ΔE -28 ± 3 kJ/mol
  N=C=C(C=O)C(Cl)(C=O)C=O   barrier 138 ± 4 kJ/mol   ΔE -159 ± 3 kJ/mol  (addition)
Start: C#CC(=C)Br.CPC(C)(C)C
  C=C(Br)/C=C\P(C)C(C)(C)C   barrier 229 ± 9 kJ/mol   ΔE -175 ± 3 kJ/mol  (addition)
  C#CC(Br)CP(C)C(C)(C)C   barrier 278 ± 3 kJ/mol   ΔE -112 ± 3 kJ/mol  (addition)
  C#CC(Br)CCC(C)(C)PC   barrier 370 ± 3 kJ/mol   ΔE -96 ± 3 kJ/mol  (addition)
Start: C=C(Cl)C(Cl)CCC
  C=C(Cl)/C=C/CC.Cl   barrier 240 ± 2 kJ/mol   ΔE +60 ± 2 kJ/mol  (loss of hydrogen chloride)
  C[C@@]1(Cl)CCC[C@H]1Cl   barrier 292 ± 9 kJ/mol   ΔE -84 ± 2 kJ/mol
  C=C=C(Cl)CCC.Cl   barrier 315 ± 2 kJ/mol   ΔE +128 ± 2 kJ/mol  (loss of hydrogen chloride)
  C[C@@]1(Cl)CCC[C@@H]1Cl   barrier 418 ± 2 kJ/mol   ΔE -71 ± 2 kJ/mol
  Cl[C@@H]1CCCC[C@@H]1Cl   barrier 431 ± 2 kJ/mol   ΔE -92 ± 2 kJ/mol